Computed reactant, transition state and product (electronic energies, gas phase; machine-learned potential, ±0.6 kcal/mol)

CC1CONC1(C)C → CC(C=O)C(C)(C)N

Reactant (Å):
C 0.4 1.4 1.3
C -0.3 0.1 0.8
C 0.1 -1.2 1.5
O 0.1 -2.2 0.4
N -0.5 -1.6 -0.7
C -0.2 -0.2 -0.7
C -1.2 0.6 -1.5
C 1.2 -0.0 -1.2
H 0.2 1.5 2.4
H 1.5 1.3 1.2
H 0.1 2.3 0.8
H -1.4 0.3 1.0
H 1.2 -1.1 1.8
H -0.5 -1.5 2.3
H -1.5 -1.7 -0.5
H -1.0 1.7 -1.5
H -1.1 0.3 -2.6
H -2.2 0.4 -1.2
H 1.5 1.0 -1.2
H 1.9 -0.6 -0.5
H 1.3 -0.4 -2.2

Transition state (Å), 57.7 kcal/mol above it:
C 0.8 1.2 1.1
C -0.2 0.1 0.8
C 0.3 -1.2 1.6
O 1.3 -1.8 1.1
N -0.9 -1.5 -0.9
C -0.3 -0.2 -0.7
C -1.4 0.8 -1.3
C 1.0 -0.1 -1.5
H 0.7 1.5 2.2
H 1.8 0.9 0.9
H 0.5 2.1 0.5
H -1.2 0.3 1.2
H 0.6 -0.9 2.6
H -0.6 -1.9 1.8
H -1.7 -1.7 -0.3
H -1.0 1.8 -1.1
H -1.5 0.6 -2.3
H -2.3 0.7 -0.8
H 1.3 0.9 -1.5
H 1.7 -0.8 -1.0
H 0.8 -0.4 -2.5

Product (Å), at -31.0 kcal/mol:
C 0.9 1.5 1.0
C -0.0 0.2 0.9
C 0.6 -0.9 1.7
O 1.8 -1.1 1.8
N -1.1 -1.5 -0.5
C -0.4 -0.2 -0.5
C -1.3 0.8 -1.1
C 0.8 -0.4 -1.4
H 1.0 1.8 2.0
H 1.9 1.2 0.6
H 0.5 2.3 0.4
H -1.0 0.5 1.4
H -0.1 -1.7 2.1
H -0.5 -2.3 -0.2
H -1.9 -1.5 0.1
H -0.9 1.8 -1.2
H -1.6 0.5 -2.1
H -2.3 0.9 -0.5
H 1.3 0.5 -1.5
H 1.5 -1.1 -0.9
H 0.5 -0.8 -2.3

Bond lengths, start to saddle to product (Å; atoms in order): C3–H14 1.09, 1.10, 2.60; O4–N5 1.44, 3.00, 3.77; N5–H14 3.02, 2.71, 1.01


CC12CN=C1OCO2 → C=NC1=C(C)OCO1 (ring opening)

Reactant (Å):
C 1.4 -0.7 -0.5
C 0.2 -0.3 0.2
C -0.6 -1.4 1.0
N -1.9 -1.1 0.1
C -1.2 -0.1 -0.4
O -1.5 1.1 -0.9
C -0.4 1.9 -0.2
O 0.2 1.1 0.8
H 1.2 -1.6 -1.0
H 1.7 0.1 -1.3
H 2.2 -0.8 0.2
H -0.2 -2.4 0.9
H -0.9 -1.1 2.0
H -0.8 2.7 0.2
H 0.3 2.1 -1.0

Transition state (Å), 22.5 kcal/mol above it:
C 1.5 -0.7 -0.4
C 0.3 -0.0 0.2
C -0.9 -1.7 0.9
N -1.6 -1.2 -0.2
C -1.0 -0.1 -0.3
O -1.5 1.2 -0.6
C -0.4 2.1 -0.3
O 0.5 1.3 0.5
H 1.2 -1.7 -0.8
H 2.0 -0.1 -1.2
H 2.2 -0.9 0.4
H -0.5 -2.7 0.9
H -1.0 -1.2 1.8
H -0.8 2.9 0.3
H 0.0 2.4 -1.2

Product (Å), at -15.5 kcal/mol:
C 1.7 -0.5 0.1
C 0.5 0.3 0.0
C -1.2 -2.2 0.4
N -1.5 -1.2 -0.3
C -0.8 0.0 -0.1
O -1.6 1.2 -0.2
C -0.6 2.2 -0.4
O 0.6 1.7 0.1
H 1.5 -1.5 -0.1
H 2.5 -0.1 -0.6
H 2.2 -0.4 1.1
H -1.6 -3.1 0.2
H -0.4 -2.1 1.2
H -0.9 3.1 0.1
H -0.5 2.4 -1.5

Bond lengths, start to saddle to product (Å; atoms in order): C2–C3 1.56, 2.12, 3.00


CCOCCBr → Br.C=COCC (loss of hydrogen bromide)

Reactant (Å):
C 1.9 -0.7 -0.0
C 1.0 -0.2 1.1
O 0.0 0.7 0.6
C -1.1 -0.1 0.1
C -1.9 0.8 -0.8
Br -1.0 1.3 -2.5
H 2.8 -1.3 0.4
H 1.4 -1.3 -0.7
H 2.4 0.1 -0.6
H 1.6 0.5 1.8
H 0.6 -1.0 1.7
H -1.7 -0.4 0.9
H -0.8 -0.9 -0.5
H -2.1 1.8 -0.3
H -2.9 0.4 -1.1

Transition state (Å), 58.0 kcal/mol above it:
C 1.8 -0.6 0.1
C 0.9 -0.2 1.3
O -0.1 0.7 1.0
C -1.1 0.1 0.2
C -1.8 0.9 -0.6
Br -0.8 0.3 -3.0
H 2.6 -1.3 0.4
H 1.2 -1.1 -0.7
H 2.2 0.3 -0.3
H 1.5 0.3 2.1
H 0.5 -1.1 1.8
H -1.6 -0.8 0.6
H -0.8 -0.1 -0.9
H -1.5 1.9 -0.9
H -2.8 0.6 -1.1

Product (Å), at 12.8 kcal/mol:
C 1.7 -0.7 0.2
C 0.9 -0.2 1.3
O -0.0 0.7 1.0
C -1.2 0.2 0.4
C -2.0 1.0 -0.3
Br -0.2 -0.0 -3.3
H 2.5 -1.4 0.5
H 1.1 -1.2 -0.6
H 2.2 0.1 -0.3
H 1.6 0.3 2.1
H 0.4 -1.1 1.8
H -1.3 -0.8 0.5
H -0.8 0.3 -2.1
H -1.9 2.0 -0.4
H -2.9 0.5 -0.7

Changing bonds at start, saddle and product (Å; atoms numbered as listed): C4–H13 1.09, 1.25, 2.52; C5–Br6 1.94, 2.65, 3.71; Br6–H13 2.96, 2.13, 1.43